Isomers by computed energy, kJ/mol (gas phase, electronic energies; best shapes found; ±1.5 kJ/mol)

| isomer | energy |
|---|---|
| C=[O+]CC#N | 0 |
| C/[O+]=C/C#N | 8 |
| [C-]#[N+]/C=[O+]/C | 55 |